Isomers, calculated energies in kcal/mol (gas phase, electronic energies; best shapes found)

C#CC(=C)C(=O)NS < CC1=C=CSNC1=O < C#CC(=C)/C(O)=N\S < CC1=C=CN(S)C1=O
0.0, 1.3 ± 0.6, 11.4 ± 0.6, 27.5 ± 2.1

---

CCC1(Cl)C=CN=C1NC < CNC1=NCC=C(Cl)CC1 < CN[C@]12CC[C@@]1(Cl)CC=N2
0.0, 4.7 ± 0.7, 12.7 ± 0.7

---

C/C=C1\CCC(F)=N1 < C=CC1=NC(F)CC1 < C=CC1=CCC(F)N1 < C=CC1(F)CCC=N1 < C=C=C1CCC(F)N1 < C=CC(C=C)/N=C/F < FC1CCC2=CCN21 < C=CC1(/N=C/F)CC1
0.0, 3.6 ± 0.6, 6.1 ± 0.6, 8.9 ± 0.6, 22.0 ± 0.6, 30.2 ± 0.6, 31.3 ± 0.6, 34.3 ± 0.6

---

Cc1cocc1CC=O < CC1=COC/C1=C\C=O < Cc1cocc1/C=C/O < CC1=C2CC(=O)C2OC1 < C=C1C2=COC1OCC2 < C=C1C2=CO[C@H]1[C@H](O)C2
0.0, 4.8 ± 0.4, 5.6 ± 0.4, 35.0 ± 0.4, 58.4 ± 0.4, 76.4 ± 0.4